Computed reactions and their energies (electronic energies, gas phase; relative to separate molecules; ±0.9 kcal/mol)

Reactions of N=CCC(N)=O.OC#C/N=C\Br

| product | reaction energy (kcal/mol) |
|---|---|
| NC(=O)C[C@H]1N[C@H](Br)N=C=C1O | -25.5 |